[3,3] sigmatropic shift: 12 computed examples (electronic energies, gas phase; closed-shell steps only; from a machine-learned potential)

reaction energy, barrier in eV
C=CC(=S)C1(F)C=CCC1>>FC1=CC(CC=C=S)CC1  0.24 ± 0.03  2.53 ± 0.03
C=CCC(C#N)Cc1ccc(F)cc1>>C=CCN=C=CCc1ccc(F)cc1  1.42 ± 0.04  2.36 ± 0.04
Cc1ccc(CC(C#N)OC(F)(F)F)cc1>>C=C1C=CC(C)=CC1N=C=COC(F)(F)F  2.75 ± 0.05  3.16 ± 0.05
C#CCC(C)C#N>>C=C=CN=C=CC  1.39 ± 0.02  2.39 ± 0.02
C=CP(C)C(C)(C)C(=C)O>>C/P=C/CCC(O)=C(C)C  0.13 ± 0.03  1.26 ± 0.03
N#CCCc1ccncc1>>C=C=NC1C=NC=CC1=C  2.69 ± 0.03  3.10 ± 0.03
CS(=O)(=O)C(C#N)Cc1cccs1>>C=C1SC=CC1OS(C)(=O)=CC#N  2.88 ± 0.04  3.35 ± 0.04
CC#CCO[N+](=O)[O-]>>C=C=C(C)O[N+](=O)[O-]  0.08 ± 0.02  1.76 ± 0.03
CC#CCC(C#N)c1ccco1>>C=C=C(C)N=C=Cc1ccco1  1.20 ± 0.04  2.17 ± 0.04
C=NSC(=O)N=C>>O=C=NCCN=S  0.01 ± 0.09  1.31 ± 0.02
C#CCOC(=C=C=C=O)C#N>>C=C=CC(=C=C=O)C(=O)C#N  -1.46 ± 0.03  1.11 ± 0.03
N#CCO[N+](=O)[O-]>>C=C=NO[N+](=O)[O-]  2.39 ± 0.02  3.12 ± 0.09